Substituent effects on [R]C=NOC(=O)CN(C)C, calculated (gas phase, no zero-point energy; products apart; lowest routes found; ±0.8 kcal/mol)

R = bromo: CN(C)CC(=O)O/N=C/Br → CN(C)CC(=O)O.N#CBr

| R | barrier (kcal/mol) | reaction energy (kcal/mol) |
|---|---|---|
| dimethylphosphino | 28.9 | -39.9 |
| H | 35.0 | -35.0 |
| mercapto | 35.6 | -32.1 |
| aminomethyl | 36.4 | -36.0 |
| 2-furyl | 36.7 | -32.6 |
| bromo | 38.0 | -29.4 |
| 2-hydroxyethyl | 39.4 | -35.2 |